Lowest calculated barriers found (gas phase, electronic energies; reactants and products apart; closed-shell steps only)

From NCC#CN1CC1O

| product | barrier (kcal/mol) | reaction energy (kcal/mol) |
|---|---|---|
| NCC=C=NCC=O | 19 ± 1 | -32 ± 1 |
| NC=C=C=NCCO | 59 ± 1 | -22 ± 1 |
| CC(O)N=C=C=CN | 60 ± 1 | -27 ± 1 |


From CC(O)(N=O)NN

| product | barrier (kcal/mol) | reaction energy (kcal/mol) |
|---|---|---|
| CC(O)(N=[NH2+])N[O-] | 40 ± 1 | 23 ± 2 |
| CC(=O)N=O.NN | 41 ± 1 | 20 ± 2 |
| CC(=O)NN.N=O | 42 ± 1 | 5 ± 2 |
| CC1(O)NNN1O | 55 ± 1 | 13 ± 1 |
| C/C(N=O)=N\N.O | 61 ± 1 | 6 ± 1 |


From CC(=N)SN=O

| product | barrier (kcal/mol) | reaction energy (kcal/mol) |
|---|---|---|
| CC(=N)[N+]([O-])=S | 49 ± 1 | 2 ± 1 |
| C=C=N.ON=S | 54 ± 1 | 38 ± 1 |
| C=C([NH-])S[NH+]=O | 60 ± 2 | 48 ± 2 |
| CN=O.N=C=S | 62 ± 1 | 10 ± 1 |


From CCC1(C)C(C)=CCN=C1C

| product | barrier (kcal/mol) | reaction energy (kcal/mol) |
|---|---|---|
| CC.Cc1ccnc(C)c1C | 67 ± 1 | -11 ± 1 |
| C=C1N2C[C@@H]2[C@H](C)[C@]1(C)CC | 91 ± 1 | 26 ± 1 |


From C[C-]1[S+]2NC12F.Cc1n[nH][nH]n(N=S)o1

| product | barrier (kcal/mol) | reaction energy (kcal/mol) |
|---|---|---|
| CC1=NN[N-]/[N+](=N\S)O1.C[C-]1[S+]2NC12F | 37 ± 1 | 1 ± 1 |


From CCN(C)C(N)CS

| product | barrier (kcal/mol) | reaction energy (kcal/mol) |
|---|---|---|
| CCNC.N=CCS | 53 ± 1 | 17 ± 1 |
| CCNC.N/C=C\S | 59 ± 1 | 15 ± 1 |
| CCN(C)C=N.CS | 65 ± 1 | 8 ± 1 |
| CCN(C)C(S)CN | 67 ± 1 | 0 ± 1 |
| C=S.CCN(C)CN | 75 ± 1 | 28 ± 1 |
| CCN(C)C=N.[CH2-][SH2+] | 76 ± 1 | 72 ± 1 |
| C=C(N)N(C)CC.S | 76 ± 1 | 12 ± 1 |